Computed reactant, transition state and product (gas phase, no zero-point energy; ±0.6 kcal/mol)

CC(C)C(N)(N)CS → CC(C)C(=N)CS.N (loss of ammonia)

22
reactant, positions in Å
C -0.28 1.44 1.35
C -0.84 0.57 0.22
C -1.64 -0.57 0.83
C 0.24 0.14 -0.81
N 0.76 1.37 -1.40
N -0.29 -0.61 -1.93
C 1.40 -0.67 -0.21
S 0.98 -2.35 0.38
H 0.42 0.88 1.97
H -1.09 1.77 2.00
H 0.22 2.34 0.98
H -1.52 1.19 -0.37
H -1.05 -1.15 1.54
H -2.03 -1.26 0.08
H -2.50 -0.16 1.37
H 1.36 1.11 -2.18
H 1.32 1.89 -0.74
H -0.58 -1.54 -1.63
H -1.10 -0.13 -2.32
H 1.85 -0.11 0.61
H 2.14 -0.79 -1.00
H 2.04 -2.96 -0.15

22
transition state, 55 kcal/mol above the reactant
C -0.32 1.54 1.37
C -0.83 0.65 0.25
C -1.66 -0.51 0.81
C 0.33 0.26 -0.69
N 0.89 1.36 -1.42
N -0.22 -0.46 -1.93
C 1.40 -0.65 -0.08
S 0.89 -2.37 0.30
H 0.29 0.97 2.08
H -1.16 1.96 1.93
H 0.27 2.35 0.96
H -1.47 1.27 -0.39
H -1.09 -1.08 1.54
H -2.01 -1.20 0.04
H -2.54 -0.11 1.32
H 0.47 0.30 -2.45
H 1.76 1.69 -1.00
H -0.04 -1.46 -1.95
H -1.20 -0.27 -2.09
H 1.78 -0.18 0.83
H 2.21 -0.71 -0.80
H 2.04 -2.95 -0.07

22
product, 8 kcal/mol relative to the reactant
C -0.08 1.98 1.77
C -0.83 1.03 0.83
C -1.52 -0.08 1.62
C 0.12 0.48 -0.21
N -0.01 0.85 -1.43
N 0.43 -1.16 -3.77
C 1.19 -0.49 0.24
S 0.63 -2.18 -0.18
H 0.75 1.49 2.26
H -0.76 2.35 2.54
H 0.31 2.84 1.22
H -1.58 1.60 0.29
H -0.80 -0.66 2.21
H -2.05 -0.77 0.97
H -2.24 0.36 2.31
H 0.37 -1.54 -4.71
H 0.70 0.42 -2.02
H 0.41 -1.94 -3.12
H -0.43 -0.64 -3.61
H 1.36 -0.44 1.31
H 2.11 -0.29 -0.29
H 1.71 -2.81 0.33

Bond lengths, start to saddle to product (Å; atoms in order): C4-N6 1.45, 1.53, 3.93; N5-H16 1.01, 1.54, 4.08; N6-H16 2.40, 1.15, 1.02